Easiest reactions found, calculated (gas phase, electronic energies; products apart)

**C[C@H]1NN2CN=C1[C@@]2(C)N[SiH3]**
1. C/C(=[NH+]\[SiH3])C1=NC[N-]NC1C; activation energy 30.5 ± 2.1 kcal/mol, energy change -31.5 ± 2.1 kcal/mol
2. C/C=C([N-]CN=[NH2+])/C(C)=N/[SiH3]; activation energy 39.6 ± 0.8 kcal/mol, energy change -10.8 ± 2.1 kcal/mol
3. C/C=C1\N=CN(N)C1(C)N[SiH3]; activation energy 51.6 ± 0.8 kcal/mol, energy change -71.6 ± 0.8 kcal/mol

* * *

**CC#CC1=NSC(C)S1**
1. CC#C/C([S-])=N/[S+]=C\C; activation energy 40.9 ± 0.7 kcal/mol, energy change 33.4 ± 0.6 kcal/mol
2. C=C=C=C1NSC(C)S1; activation energy 63.6 ± 0.6 kcal/mol, energy change 24.8 ± 0.6 kcal/mol
3. CC#CC1N=[S+][C-](C)S1; activation energy 69.0 ± 0.6 kcal/mol, energy change 32.0 ± 0.6 kcal/mol
4. C=CSNC(=S)C#CC; activation energy 81.5 ± 2.1 kcal/mol, energy change 18.2 ± 0.6 kcal/mol

* * *

**CCOC#COCSC**
1. C=C.CSCOC=C=O; activation energy 34.2 ± 0.6 kcal/mol, energy change -8.9 ± 0.7 kcal/mol